Computed reactions, easiest found (electronic energies, gas phase; reactants and products apart; closed-shell steps only; machine-learned potential)

COC(=O)CCC(=O)S(C)=O
→ COC(=O)CC=C=O.CSO: energy change 102 ± 3 kJ/mol; barrier 158 ± 3 kJ/mol


C#CC=C.O=CO
→ C=C/C=C/OC=O: energy change -121 ± 1 kJ/mol; barrier 153 ± 1 kJ/mol  (addition)
→ C#CCCOC=O: energy change -59 ± 1 kJ/mol; barrier 157 ± 1 kJ/mol  (addition)
→ C#CC(C)OC=O: energy change -55 ± 1 kJ/mol; barrier 162 ± 1 kJ/mol  (addition)
→ OC1C=C=CCO1: energy change 77 ± 1 kJ/mol; barrier 176 ± 1 kJ/mol  ([4+2] cycloaddition)
→ CC=C=COC=O: energy change -51 ± 1 kJ/mol; barrier 178 ± 1 kJ/mol  (addition)
→ C=C=C=CC(O)O: energy change 33 ± 1 kJ/mol; barrier 189 ± 1 kJ/mol  (addition)
→ OC1CC=C=CO1: energy change 64 ± 1 kJ/mol; barrier 194 ± 1 kJ/mol  ([4+2] cycloaddition)
→ C=C=CCOC=O: energy change -59 ± 1 kJ/mol; barrier 220 ± 2 kJ/mol  (addition)
→ C=C=CCC(=O)O: energy change -120 ± 1 kJ/mol; barrier 225 ± 1 kJ/mol  (addition)
→ CC=C=CC(=O)O: energy change -131 ± 1 kJ/mol; barrier 227 ± 1 kJ/mol  (addition)


CC1CC2=C(C=C=C2)O1
→ CC1CC2=CC=C=C2O1: energy change 18 ± 9 kJ/mol; barrier 253 ± 9 kJ/mol  ([1,5] hydrogen shift)
→ CC1CC2=C=CC=C2O1: energy change -7 ± 9 kJ/mol; barrier 271 ± 9 kJ/mol  ([1,5] hydrogen shift)
→ CC1C=C2C=CC=C2O1: energy change -269 ± 9 kJ/mol; barrier 326 ± 9 kJ/mol  ([1,5] hydrogen shift)


C#CC#N.Nc1ccccc1
→ N#CC1=C[C@H]2C=C[C@@H]1C(N)=C2: energy change -45 ± 3 kJ/mol; barrier 139 ± 3 kJ/mol  ([4+2] cycloaddition)
→ C=C(C#N)C1C=CC=CC1=N: energy change -51 ± 3 kJ/mol; barrier 147 ± 3 kJ/mol  (addition)
→ C#CC(=N)C1C=CC=CC1=N: energy change 83 ± 3 kJ/mol; barrier 162 ± 3 kJ/mol  (addition)
→ N#C/C=C/C1C=CC=CC1=N: energy change -57 ± 3 kJ/mol; barrier 167 ± 3 kJ/mol  (addition)
→ C#CC1=N[C@@]2(N)C=C[C@@H]1C=C2: energy change 94 ± 3 kJ/mol; barrier 168 ± 3 kJ/mol  ([4+2] cycloaddition)
→ C#CC1=N[C@H]2C=C[C@@H]1C(N)=C2: energy change 96 ± 3 kJ/mol; barrier 185 ± 3 kJ/mol  ([4+2] cycloaddition)
→ NC1=CC=C[C@H]2N=C=C=C[C@@H]12: energy change 235 ± 3 kJ/mol; barrier 243 ± 3 kJ/mol  ([4+2] cycloaddition)
→ NC1=C[C@H]2C=C=C=N[C@H]2C=C1: energy change 239 ± 3 kJ/mol; barrier 245 ± 3 kJ/mol  ([4+2] cycloaddition)
→ N=C=C=Cc1cccc(N)c1: energy change -33 ± 3 kJ/mol; barrier 270 ± 4 kJ/mol  (addition)